Computed reactions and their energies (electronic energies, gas phase; products apart, ions in contact; closed-shell steps only)

CSCC(OP)C(C)C
1. CSCC([PH2]=O)C(C)C; energy change -69 ± 3 kJ/mol  ([1,2] shift of a group)
2. CC(C)C(C)[O+]=P.C[S-]; energy change 201 ± 9 kJ/mol
3. CSCC(=O)C(C)C.P; energy change 56 ± 3 kJ/mol

* * *

C/[N+](N[S-])=C(\F)C#N
1. C/N=C(\F)C#N.N=S; energy change -61 ± 9 kJ/mol  (dissociation)
2. CSN/N=C(/F)C#N; energy change -137 ± 2 kJ/mol  ([1,3] shift of a group)

* * *

C=C(N)/C(O)=C/C
1. C/C=C(\O)C(C)=N; energy change -40 ± 2 kJ/mol  ([1,3] hydrogen shift)
2. C=C/C(O)=C(\C)N; energy change 0 ± 2 kJ/mol  ([1,5] hydrogen shift)
3. CC1CC([NH3+])=C1[O-]; energy change 168 ± 2 kJ/mol

* * *

O[SiH2]Cc1cccs1
1. [O-][SiH2]CC1=[S+]CC=C1; energy change 199 ± 2 kJ/mol  (hydrogen shift)
2. O[Si@@H]1C[C@@]12C=CCS2; energy change 143 ± 2 kJ/mol
3. Cc1cccs1.O=[SiH2]; energy change 192 ± 2 kJ/mol
4. C1=C[C@@H]2O[SiH2]C[C@H]2S1; energy change 104 ± 2 kJ/mol
5. C1=C2C[SiH2]O[S+]2[CH-]C1; energy change 224 ± 2 kJ/mol
6. C=C1C=CC([SiH2]O)S1; energy change 64 ± 2 kJ/mol  ([1,5] shift of a group)

* * *

C=NC(C)(C)OC(C)C
1. CC(C)=O.CN=C(C)C; energy change 2 ± 3 kJ/mol  (loss of acetone)
2. C=NC(=C)C.CC(C)O; energy change 74 ± 3 kJ/mol
3. C=CC.C=NC(C)(C)O; energy change 64 ± 3 kJ/mol  (loss of propene)

* * *

C=CCSC1C/C1=C(/C)C=C
1. C=CCS/C=C1/CCC=C1C; energy change -142 ± 3 kJ/mol  ([1,5] shift of a group)
2. C=CCS/C=C1\CCC=C1C; energy change -155 ± 3 kJ/mol  ([1,5] shift of a group)

* * *

CCC(C)(C#CBr)CC
1. C=C.CCC(C)=C=CBr; energy change 77 ± 3 kJ/mol  (loss of ethylene)
2. CCC(=C=C(C)Br)CC; energy change -49 ± 3 kJ/mol  ([1,3] shift of a group)
3. CCC1(CC)C/C1=C/Br; energy change -15 ± 3 kJ/mol
4. C#CBr.C=C(CC)CC; energy change 118 ± 3 kJ/mol
5. CCC(C)(C)CC#CBr; energy change -5 ± 3 kJ/mol

* * *

C=C(C=O)CN(C)C
1. CC1=COCN(C)C1; energy change -30 ± 2 kJ/mol
2. C=C(C)C=O.C=NC; energy change 54 ± 2 kJ/mol
3. CN1CC/C(=C\O)C1; energy change -29 ± 2 kJ/mol
4. CN1CCC(C=O)C1; energy change -61 ± 2 kJ/mol

* * *

C/C(O)=C(/C)F
1. CC(=O)C(C)F; energy change -52 ± 2 kJ/mol  ([1,3] hydrogen shift)
2. C.CC(F)=C=O; energy change 118 ± 2 kJ/mol  (loss of methane)

* * *

CC[C@@]1([C@H](C)Cl)CN1C
1. C=CC1(CC)CN1C.Cl; energy change 84 ± 3 kJ/mol  (loss of hydrogen chloride)
2. CCC1(C(C)Cl)[CH-][NH+]1C; energy change 209 ± 3 kJ/mol  ([1,2] hydrogen shift)

* * *

OC[SiH2]Cc1ccccc1
1. C[SiH](O)Cc1ccccc1; energy change -220 ± 3 kJ/mol
2. OC[SiH]1CC12C=CCC=C2; energy change 188 ± 3 kJ/mol
3. C1=CCC2(C=C1)C[SiH2]CO2; energy change 105 ± 3 kJ/mol
4. OC1[SiH2]CC12C=CCC=C2; energy change 148 ± 3 kJ/mol
5. OC[SiH2][C@@H]1[C@@H]2C=CC=C[C@@H]21; energy change 161 ± 3 kJ/mol

* * *

CC(C)C[SiH2]N(C)C
1. CN(C)[Si@H]1C[C@@H](C)C1.[H][H]; energy change 112 ± 2 kJ/mol  (loss of hydrogen)
2. C=NC.CC(C)C[SiH3]; energy change 159 ± 2 kJ/mol
3. C.C/C=C/[SiH2]N(C)C; energy change 76 ± 2 kJ/mol  (loss of methane)
4. CC(C)[SiH2]CN(C)C; energy change 90 ± 2 kJ/mol